Partners for NCC1CC1: lowest calculated barriers found (electronic energies, gas phase; reactants and products apart; closed-shell steps only; machine-learned potential)

borane: BC1(CN)CC1.[H][H], barrier 55 ± 2 kJ/mol, ΔE -16 ± 2 kJ/mol
methylenetrimethylphosphorane: CP(C)(C)(C)NCC1CC1, barrier 93 ± 3 kJ/mol, ΔE -38 ± 3 kJ/mol
hydrazoic acid: N=N[N-][NH2+]CC1CC1, barrier 105 ± 2 kJ/mol, ΔE +102 ± 2 kJ/mol
formic acid: OC(O)NCC1CC1, barrier 140 ± 2 kJ/mol, ΔE -6 ± 2 kJ/mol
silane: [H][H].[SiH3]NCC1CC1, barrier 174 ± 2 kJ/mol, ΔE -28 ± 2 kJ/mol
hydrogen chloride: CC(CN)CCl, barrier 205 ± 2 kJ/mol, ΔE -111 ± 2 kJ/mol
hydrogen cyanide: N=CNCC1CC1, barrier 207 ± 2 kJ/mol, ΔE -71 ± 2 kJ/mol
nitrone: C=NC.[O-][NH2+]CC1CC1, barrier 237 ± 3 kJ/mol, ΔE +91 ± 3 kJ/mol
1,3-butadiene: C=CC(C)NCC1CC1, barrier 237 ± 3 kJ/mol, ΔE -69 ± 3 kJ/mol
trimethylamine: CC(CN)CCN(C)C, barrier 339 ± 9 kJ/mol, ΔE -126 ± 3 kJ/mol